Lowest calculated barriers found (gas phase, electronic energies; relative to the pair in contact; products in contact; closed-shell steps only; machine-learned potential)

From CC(=O)C1=CC(=O)OC1=O.[BH4-]
→ [BH3-]C1(C(C)=O)CC(=O)OC1=O: barrier 3.1 ± 0.8 kcal/mol, energy change -48.1 ± 0.8 kcal/mol  (addition)
→ B.C/C([O-])=C1/CC(=O)OC1=O: barrier 3.3 ± 0.8 kcal/mol, energy change -15.4 ± 0.8 kcal/mol  (hydrogen transfer between molecules)
→ B.CC(=O)C1C=C([O-])OC1=O: barrier 9.9 ± 0.8 kcal/mol, energy change 6.6 ± 0.8 kcal/mol  (hydrogen transfer between molecules)

---

From O=C1C=C(OC(F)(F)F)C(=O)O1.[Br-]
→ O=C1C=C(Br)C(=O)O1.[O-]C(F)(F)F: barrier 14.4 ± 1.0 kcal/mol, energy change -0.2 ± 1.0 kcal/mol  (substitution at carbon)
→ FC(F)(F)Br.O=C1C=C([O-])C(=O)O1: barrier 41.1 ± 1.0 kcal/mol, energy change 9.7 ± 0.9 kcal/mol  (substitution at carbon)

---

From CC(C)(C)C1=CC(=O)OC1=O.[Cl-]
→ CC(C)=C1C=C([O-])OC1=O.CCl: barrier 78.8 ± 2.2 kcal/mol, energy change 30.0 ± 0.8 kcal/mol  (substitution at carbon)

---

From C=[O+]C.O=C1C=CC(=O)O1
→ C=O.C[O+]1C(=O)C=CC1=O: barrier 26.4 ± 0.4 kcal/mol, energy change 12.5 ± 0.4 kcal/mol  (substitution at carbon)

---

From CC(C)C1=CC(=O)OC1=O.[BH4-]
→ B.CC(C)C1=C([O-])OC(=O)C1: barrier 12.5 ± 0.8 kcal/mol, energy change 9.3 ± 0.8 kcal/mol  (hydrogen transfer between molecules)
→ [BH3-]C1(O)OC(=O)C=C1C(C)C: barrier 43.5 ± 2.2 kcal/mol, energy change -16.5 ± 0.8 kcal/mol  (addition)

---

From O=C1C=C(CO)C(=O)O1.O=[N+]=O
→ O=C1OC(=O)[C@H]([N+](=O)[O-])[C@H]1C=[OH+]: barrier 34.0 ± 0.9 kcal/mol, energy change -12.9 ± 0.8 kcal/mol  (addition)

---

From O=C1C=C([N+](=O)[O-])C(=O)O1.[Cl-]
→ O=C1OC([O-])=CC1(Cl)[N+](=O)[O-]: barrier 2.7 ± 0.8 kcal/mol, energy change 2.3 ± 0.8 kcal/mol  (addition)
→ O=NC1=CC(=O)OC1=O.[O-]Cl: barrier 51.2 ± 0.8 kcal/mol, energy change 43.7 ± 0.8 kcal/mol  (substitution at oxygen)